Computed activation energies (gas phase, electronic energies; relative to separate molecules; closed-shell steps only)

From CC[C@]1(COC)OCC[C@H]1O
- CCOC(C=O)(CC)COC: activation energy 90.1 ± 0.5 kcal/mol
- CCC(COC)OCCC=O: activation energy 91.5 ± 0.5 kcal/mol

---

From CCC(PC=O)SC
- CCC(/P=C/O)SC: activation energy 49.4 ± 0.6 kcal/mol  ([1,3] hydrogen shift)
- CCC(/P=C/[O-])[SH+]C: activation energy 50.9 ± 0.6 kcal/mol  ([1,3] hydrogen shift)
- CCC(SC)P1CO1: activation energy 62.6 ± 2.1 kcal/mol
- C/C=C/PC=O.CS: activation energy 65.2 ± 0.7 kcal/mol  (loss of methanethiol)
- C=O.CCC(=P)SC: activation energy 65.5 ± 0.6 kcal/mol  (loss of formaldehyde)
- CC.CS/C=P/C=O: activation energy 84.5 ± 0.6 kcal/mol  (loss of ethane)
- CC.CS/C=P\C=O: activation energy 84.6 ± 0.6 kcal/mol  (loss of ethane)

---

From COC(P)=S.Fc1cc[nH]c1
- CO[C@]1(P)S[C@H]2C=C(F)[C@@H]1N2: activation energy 22.8 ± 0.8 kcal/mol  ([4+2] cycloaddition)
- COC(=P)SC1CC(F)=CN1: activation energy 30.6 ± 0.8 kcal/mol  (addition)
- COC(=S)PC1C=C(F)CN1: activation energy 35.6 ± 0.8 kcal/mol  (addition)
- CO[C@](P)(S)[C@@H]1C=NC=C1F: activation energy 45.9 ± 0.8 kcal/mol  (addition)

---

From CC1=C2CON(Cl)C2(F)O1
- CC(=O)C1=C(F)N(Cl)OC1: activation energy 20.7 ± 0.8 kcal/mol  (ring opening)
- C=C1[C@](C)(Cl)O[C@]1(F)N=O: activation energy 27.7 ± 0.7 kcal/mol
- CC#CCON(Cl)C(=O)F: activation energy 43.3 ± 0.7 kcal/mol